Computed reactions and their energies (gas phase, no zero-point energy; products apart; ±0.8 kcal/mol)

C(=[N+]=[N-:2])C(Cc1cccs1)=[O:1]>>c1csc(Cc2cn[n:2][o:1]2)c1
formed O1–N2
ΔE = 6 kcal/mol

[N-]=[N+:2]=[CH:1]C(=O)C[c:3]1scc[cH:4]1>>N#[N:2].O=C1C[C@:3]23SC=C[C@H:4]2[C@H:1]13
broken C1–N2; formed C1–C3, C1–C4
ΔE = -10 kcal/mol

O=C(C[c:3]1scc[cH:4]1)[CH:1]=[N+]=[N-:2]>>O=C1C[C@:3]23SC=C[C@H:4]2[N:2]=N[C@H:1]13
formed C1–C3, N2–C4
ΔE = 20 kcal/mol

O=[C:2](C=[N+]=[N-:3])[CH2:1]c1cccs1>>O=[C:2]=C/N=[N:3]\[CH2:1]c1cccs1
broken C1–C2; formed C1–N3
ΔE = 29 kcal/mol